Calculated reactions, lowest barriers found (electronic energies, gas phase; reactants and products apart; closed-shell steps only)

# C=C/N=C(/O)C(N)([SiH3])[SiH3]

| product | barrier (kJ/mol) | reaction energy (kJ/mol) |
|---|---|---|
| C=CNC(=O)C(N)([SiH3])[SiH3] | 135 ± 3 | -83 ± 3 |
| C/C=N\C(O)=C(\[SiH3])N[SiH3] | 173 ± 3 | -48 ± 3 |

# CC/N=C/CCC(C)Cl

| product | barrier (kJ/mol) | reaction energy (kJ/mol) |
|---|---|---|
| C/C=C/C/C=N/CC.Cl | 233 ± 3 | 83 ± 3 |
| C=CC/C=C\NCC.Cl | 233 ± 3 | 107 ± 3 |
| C=CCC/C=N/CC.Cl | 239 ± 3 | 93 ± 3 |
| CCN/C=C/CC(C)Cl | 284 ± 3 | 14 ± 3 |
| C=C.CC(Cl)CCC=N | 297 ± 3 | 95 ± 3 |
| CC/N=C/CC(C)CCl | 322 ± 3 | 6 ± 3 |

# CCN1NCC[SiH]1N

| product | barrier (kJ/mol) | reaction energy (kJ/mol) |
|---|---|---|
| C/C=N/[SiH](N)CCN | 300 ± 2 | -58 ± 2 |
| C=C.N[SiH]1CCNN1 | 315 ± 2 | 93 ± 2 |
| C=NN(CC)[SiH](C)N | 315 ± 9 | 11 ± 2 |

# COC1=CC#[PH]1.O=C=C/C=C/Cl

| product | barrier (kJ/mol) | reaction energy (kJ/mol) |
|---|---|---|
| COC1=C[C@@]2(P1)C(=O)[C@@H]2/C=C/Cl | 30 ± 4 | -194 ± 4 |
| COC1=CC#P1C(Cl)/C=C\C=O | 110 ± 4 | -116 ± 4 |

# C=NC1(C=O)OC1(C)C

| product | barrier (kJ/mol) | reaction energy (kJ/mol) |
|---|---|---|
| C=NC1=COC(C)(C)O1 | 151 ± 3 | -51 ± 3 |
| C=N/C(=C/O)OC(=C)C | 159 ± 3 | 11 ± 3 |
| C=C(C)O/C(C=O)=N\C | 193 ± 3 | -31 ± 3 |
| C=N[C]C(C)(C)O.[C-]#[O+] | 216 ± 3 | 75 ± 3 |
| C=NC(O)(C=O)C(=C)C | 232 ± 3 | -41 ± 3 |

# NS/N=C\CC#CP

| product | barrier (kJ/mol) | reaction energy (kJ/mol) |
|---|---|---|
| N.PC#C/C=C\N=S | 171 ± 2 | 113 ± 2 |
| NSNC1CC1=C=P | 180 ± 2 | 81 ± 2 |
| N/[S+]=N/CCC#C[PH-] | 257 ± 2 | 136 ± 9 |

# C[C@@]1(F)C[C@@](F)(Br)O1

| product | barrier (kJ/mol) | reaction energy (kJ/mol) |
|---|---|---|
| Br.CC1(F)C=C(F)O1 | 185 ± 2 | 141 ± 2 |
| Br.C=C(F)CC(=O)F | 187 ± 2 | 10 ± 2 |
| C=C(C)F.O=C(F)Br | 207 ± 2 | 40 ± 2 |
| CC1=CC(F)(Br)O1.F | 265 ± 2 | 127 ± 2 |
| C=C1CC(F)(Br)O1.F | 267 ± 2 | 98 ± 2 |
| C=C(F)Br.CC(=O)F | 271 ± 2 | 36 ± 2 |
| C[C@@]1(F)[CH-][C@@](F)(Br)[OH+]1 | 405 ± 2 | 320 ± 2 |

# CO/C=[O+]/C(C)=O

| product | barrier (kJ/mol) | reaction energy (kJ/mol) |
|---|---|---|
| CO[C]OC(C)=[OH+] | 162 ± 1 | 153 ± 1 |